Calculated reaction energies (gas phase, electronic energies; products apart; closed-shell steps only; ±0.7 kcal/mol)

{
  "reactant": "N#CCC(O)(C#N)CCO",
  "reactions_kcal_mol": [
    {
      "product": "C=C=N.N#CC(=O)CCO",
      "reaction_energy": 41.4
    },
    {
      "product": "N#CCC1(O)CCOC1=N",
      "reaction_energy": -7.9
    },
    {
      "product": "N#CCC(=O)CCO.[C-]#[NH+]",
      "reaction_energy": 28.0
    },
    {
      "product": "C=CC(O)(C#N)CC#N.O",
      "reaction_energy": 15.0,
      "type": "loss of water"
    },
    {
      "product": "N#CC/C(C#N)=C/CO.O",
      "reaction_energy": 12.1,
      "type": "loss of water"
    },
    {
      "product": "C=O.CC(O)(C#N)CC#N",
      "reaction_energy": 19.1,
      "type": "loss of formaldehyde"
    }
  ]
}
{
  "reactant": "N#C[C@](O)(CCl)[C@@H]1CO1",
  "reactions_kcal_mol": [
    {
      "product": "CC(=O)C(O)(C#N)CCl",
      "reaction_energy": -28.3
    },
    {
      "product": "N#CC(O)(CCl)CC=O",
      "reaction_energy": -23.1
    }
  ]
}
{
  "reactant": "N#CC(O)(C[SiH3])C(=O)O",
  "reactions_kcal_mol": [
    {
      "product": "N=C=C(O)C[SiH3].O=C=O",
      "reaction_energy": 22.4,
      "type": "loss of carbon dioxide"
    },
    {
      "product": "N#C[C@]1(O)C[SiH2]O[C@@H]1O",
      "reaction_energy": -21.4
    },
    {
      "product": "N#CC(=O)C[SiH3].O.[C-]#[O+]",
      "reaction_energy": 24.2
    },
    {
      "product": "O=C(O)C(=O)C[SiH3].[C-]#[NH+]",
      "reaction_energy": 27.0
    }
  ]
}
{
  "reactant": "N#CC(O)(CCCl)C(F)F",
  "reactions_kcal_mol": [
    {
      "product": "C=CC(O)(C#N)C(F)F.Cl",
      "reaction_energy": 20.1,
      "type": "loss of hydrogen chloride"
    },
    {
      "product": "O=C(CCCl)C(F)F.[C-]#[NH+]",
      "reaction_energy": 31.2
    },
    {
      "product": "C=CCl.N=C=C(O)C(F)F",
      "reaction_energy": 55.4
    },
    {
      "product": "N#C/C(=C/CCl)C(F)F.O",
      "reaction_energy": 14.6,
      "type": "loss of water"
    },
    {
      "product": "C[C@H](Cl)[C@@](O)(C#N)C(F)F",
      "reaction_energy": 1.1
    },
    {
      "product": "N#CC(CCCl)=C(F)F.O",
      "reaction_energy": 13.8,
      "type": "loss of water"
    },
    {
      "product": "OC1(C(F)F)CCN=C1Cl",
      "reaction_energy": -1.9
    },
    {
      "product": "CCCl.N#CC(=O)C(F)F",
      "reaction_energy": 23.0
    }
  ]
}